Calculated relative energies of isomers, kJ/mol (electronic energies, gas phase; best shapes found)

COCOCS(C)=O  0
COCO[CH-][S+](C)O  121 ± 2
[CH2-][S+](O)COCOC  123 ± 2

CC/C=C/C=C(\Br)C=O  0
BrC1=COC(C2CC2)C1  58 ± 3
O=CC(Br)/C=C\C1CC1  62 ± 3
BrC1=CC(C2CC2)OC1  67 ± 3
O/C=C(Br)\C=C/C1CC1  79 ± 3
Br[C@H]1CO[C@H]1C=C1CC1  187 ± 3

C=C(Br)C(=C)CC  0
C=C(/C=C\Br)CC  9 ± 2
C=C1CCC1(C)Br  13 ± 2
CCC1=C(Br)CC1  20 ± 2

O=C1CCOC(CBr)O1  0
O=C1COC(CBr)OC1  79 ± 3
BrC[C@H]1OC[C@@H]2O[C@@H]2O1  147 ± 3

CC[C@]1(S)C=C[C@@H](OC)C1=O  0
CC[C@]12C=C[C@@H](OC)[C@@]1(O)S2  33 ± 3
CCC(=S)/C=C\C(C=O)OC  78 ± 3

CNCC(C)C(C)=N  0
C=C(N)C(C)CNC  13 ± 2
C[C@H]1CN(C)[C@]1(C)N  30 ± 2
C=C([NH3+])[C-](C)CNC  242 ± 2
[CH-]=C([NH3+])C(C)CNC  314 ± 2

C=NC(C)=C=CC(=O)C(C)C  0
C/N=C(/C)C#CC(=O)C(C)C  2 ± 3
C=C(C#CC(=O)C(C)C)NC  15 ± 3
CC1=C=C(C(=O)C(C)C)CN1  33 ± 3
C=[NH+]C(C)=C=C=C([O-])C(C)C  90 ± 3

ClC#C/N=C1\[C@H]2C[C@@]12Cl  0
ClC1=C2CC=C2N(Cl)[C]1  66 ± 3
ClC(Cl)=C=NC1=C2CC21  87 ± 3
C=C1C=C1N(Cl)C#CCl  164 ± 3
ClC#CN(Cl)C1=C2CC21  247 ± 3

CSOC(S)/C=C/C=O  0
CS(=O)C(C=O)/C=C/S  0
CS(=O)C(C=O)CC=S  7 ± 3
CS(=O)C1(C=O)CC1S  14 ± 3
CS(=O)C1C(O)C1C=S  57 ± 3
[CH2-][S+]1OC(O)C1/C=C/S  107 ± 3
[CH2-][S+](O)C(C=O)/C=C/S  122 ± 3

COCOCC(C)=O  0
COCOCCC=O  25 ± 1
CO[C@H]1OC[C@H]1CO  48 ± 1
COCO/C=C\CO  69 ± 1
COCOCC1CO1  115 ± 1